Isomers by computed energy, kcal/mol (gas phase, no zero-point energy; best shapes found; ±0.7 kcal/mol)

CO/C(O[SiH2]C)=C(\C)F < CO[C@@H]1OC[SiH2][C@]1(C)F < CO/C(OC[SiH3])=C(\C)F
0.0, 25.5, 48.5

CCOC(N)/C(N)=N/C < CCOC(N)(C=N)NC < CCO[C@@]1(NC)N[C@H]1N
0.0, 10.6, 24.1

O=C=C1NNCCO1 < O=C=C=NNCCO < C=CNNC(O)=C=O < O=C=C1[NH2+]N[CH-]CO1
0.0, 0.5, 1.3, 77.8

CC(=O)/C(C)=C1/CC=CN1 < C/C(O)=C(\C)C1=NC=CC1 < CC(=O)[C@@]1(C)[C@@H]2CC=CN21
0.0, 2.8, 26.7

CC(F)(/C=C/ON)CC=S < CC(F)(/C=C/S)/C=C/ON < C[C@@]1(F)[C@H](C=S)[C@H]1CON < C[C@]1(F)[C@H](C=S)[C@@H]1CON < C[C@@]1(F)[C@@H]2[C@@H](S)[C@H]1[C@@H]2ON
0.0, 1.6, 8.5, 10.2, 27.3

N#Cc1ccc(/C=C\C=O)cc1 < N#CC1=CC2C(=O)C=CC2=CC1 < N#CC1=CC2C(=O)CC=C2C=C1 < N#CC1=CC/C(=C\C=C=O)C=C1
0.0, 7.3, 8.9, 25.3